Computed reactions and their energies (gas phase, electronic energies; reactants and products apart; closed-shell steps only)

reactant: C=CO.O=[N+]([O-])OCOc1ccccc1
product: OC1CON(OCOc2ccccc2)O1
reaction energy: -16.3 ± 1.1 kcal/mol

reactant: C=CO.O=[N+]([O-])OCOc1ccccc1
product: C=CO[N+](=O)[O-].OCOc1ccccc1
reaction energy: 0.2 ± 1.1 kcal/mol

reactant: CC#CC(C#N)Cc1ccc(C)cc1
product: C=C1C=CC(C)=CC1C(C)=C=CC#N
reaction energy: 26.8 ± 1.0 kcal/mol

reactant: CC#CC(C#N)Cc1ccc(C)cc1
product: C=C(C#N)C#CC.Cc1ccccc1
reaction energy: 22.4 ± 1.0 kcal/mol

reactant: COCC([SiH3])C#N
product: C=CC#N.CO[SiH3]
reaction energy: -5.3 ± 0.5 kcal/mol

reactant: COCC([SiH3])C#N
product: COCC=C=N[SiH3]
reaction energy: 11.0 ± 0.5 kcal/mol

reactant: COCC([SiH3])C#N
product: COCC1[SiH2]C1=N
reaction energy: 40.7 ± 0.5 kcal/mol

reactant: COCC([SiH3])C#N
product: COCC([SiH3])=C=N
reaction energy: 21.1 ± 0.5 kcal/mol

reactant: COCC([SiH3])C#N
product: N=C1COCC1[SiH3]
reaction energy: -0.5 ± 0.5 kcal/mol

reactant: CN1C=C1N=O.FC#CC(F)Cl
product: CN1CC1(N=O)C(F)=C=C(F)Cl
reaction energy: -82.8 ± 0.8 kcal/mol

reactant: CO[N+](=O)[O-].c1cc[nH]c1
product: CON1O[C@@H]2C=CN[C@@H]2O1
reaction energy: 10.4 ± 0.7 kcal/mol

reactant: CO[N+](=O)[O-].c1cc[nH]c1
product: CO.O=[N+]([O-])C1C=CC=N1
reaction energy: -3.6 ± 0.7 kcal/mol

reactant: CO[N+](=O)[O-].c1cc[nH]c1
product: CON=O.N=C/C=C\C=O
reaction energy: -1.5 ± 0.7 kcal/mol

reactant: CC#C[C@H]1CC(=O)[C@@H]1N
product: CC#C[C@H]1C[C@@]1(O)C=N
reaction energy: 9.6 ± 0.6 kcal/mol

reactant: CC#C[C@H]1CC(=O)[C@@H]1N
product: CC=C=CCC(=O)C=N
reaction energy: -2.6 ± 0.6 kcal/mol

reactant: CC#C[C@H]1CC(=O)[C@@H]1N
product: C=C=C=CC(N)C(C)=O
reaction energy: 7.0 ± 0.6 kcal/mol

reactant: CC#C[C@H]1CC(=O)[C@@H]1N
product: CC#C/C=C/C(O)=C/N
reaction energy: -1.3 ± 0.6 kcal/mol

reactant: CC1=C(C)C(=S)NCC1
product: CC1=C(C)C(S)=NCC1
reaction energy: 11.7 ± 0.6 kcal/mol

reactant: CC1=C(C)C(=S)NCC1
product: CC1=CC[NH2+]C([S-])=C1C
reaction energy: 29.5 ± 0.7 kcal/mol

reactant: CC1=C(C)C(=S)NCC1
product: CC1=CCNC(S)=C1C
reaction energy: 18.1 ± 0.6 kcal/mol

reactant: CC1=C(C)C(=S)NCC1
product: C=C/C(C)=C(/C)C(=N)S
reaction energy: 29.9 ± 0.6 kcal/mol

reactant: CC1=C(C)C(=S)NCC1
product: C/C(C=S)=C(\C)CC=N
reaction energy: 31.6 ± 0.7 kcal/mol

reactant: CC1=C(C)C(=S)NCC1
product: C=NC(=S)C(C)C(=C)C
reaction energy: 34.5 ± 0.6 kcal/mol

reactant: CC1=C(C)C(=S)NCC1
product: C=NC(=S)C(C)=C(C)C
reaction energy: 33.7 ± 0.6 kcal/mol

reactant: CC1(C)OCC1=N
product: C=C(C)C(=N)CO
reaction energy: -8.4 ± 0.5 kcal/mol

reactant: CC1(C)OCC1=N
product: COC(C)(C)C#N
reaction energy: -14.1 ± 0.5 kcal/mol

reactant: CC1(C)OCC1=N
product: CC(C)OCC#N
reaction energy: -13.2 ± 0.5 kcal/mol

reactant: CC1(C)OCC1=N
product: CC1(C)OC=C1N
reaction energy: 8.6 ± 0.5 kcal/mol